Calculated reactions, lowest barriers found (electronic energies, gas phase; reactants and products apart; closed-shell steps only)

{
  "reactant": "C=C(OC)[C@]1(F)C[C@@H]1C",
  "reactions_kcal_mol": [
    {
      "product": "COC1=C(F)C(C)CC1",
      "reaction_energy": -20.9,
      "barrier": 55.2,
      "error": 2.1,
      "type": "[1,3] shift of a group"
    },
    {
      "product": "C=CC/C(F)=C(/C)OC",
      "reaction_energy": -2.6,
      "barrier": 55.9,
      "error": 0.6
    },
    {
      "product": "C=C(OC)/C(=C\\C)CF",
      "reaction_energy": -7.4,
      "barrier": 66.7,
      "error": 2.1
    },
    {
      "product": "CCC(=O)[C@]1(F)C[C@@H]1C",
      "reaction_energy": -23.9,
      "barrier": 73.9,
      "error": 0.6,
      "type": "[1,3] shift of a group"
    },
    {
      "product": "C=C(OC)C1=C(C)C1.F",
      "reaction_energy": 29.7,
      "barrier": 74.7,
      "error": 0.6,
      "type": "loss of hydrogen fluoride"
    },
    {
      "product": "CO[C@@]1(C)[C@@]2(C)C[C@]21F",
      "reaction_energy": 21.4,
      "barrier": 101.0,
      "error": 0.6
    }
  ]
}

---

{
  "reactant": "C=C(C)N(C)C(C)(C)SC",
  "reactions_kcal_mol": [
    {
      "product": "C=C(C)SC.CN=C(C)C",
      "reaction_energy": 6.3,
      "barrier": 48.2,
      "error": 0.8
    },
    {
      "product": "C=C(C)N(C)C(C)(C)[SH+][CH2-]",
      "reaction_energy": 54.2,
      "barrier": 75.9,
      "error": 0.7,
      "type": "[1,2] hydrogen shift"
    },
    {
      "product": "C=C(C)N(C)SC(C)(C)C",
      "reaction_energy": -5.4,
      "barrier": 80.5,
      "error": 0.7
    }
  ]
}

---

{
  "reactant": "CC[Si@H](C)C[C@@H](N)O",
  "reactions_kcal_mol": [
    {
      "product": "CC[SiH](C)CC=O.N",
      "reaction_energy": 7.8,
      "barrier": 40.6,
      "error": 0.6,
      "type": "loss of ammonia"
    },
    {
      "product": "CC[SiH](C)C.N[C]O",
      "reaction_energy": 35.0,
      "barrier": 75.1,
      "error": 0.6
    }
  ]
}

---

{
  "reactant": "CC1OC=C(OP)NO1",
  "reactions_kcal_mol": [
    {
      "product": "CC=O.N=C(C=O)OP",
      "reaction_energy": -33.2,
      "barrier": 16.7,
      "error": 0.7,
      "type": "retro-[4+2] cycloaddition"
    },
    {
      "product": "CC1OCC(O[PH-])=[NH+]O1",
      "reaction_energy": 20.4,
      "barrier": 41.7,
      "error": 0.8,
      "type": "[1,4] hydrogen shift"
    },
    {
      "product": "C=CONC(C=O)OP",
      "reaction_energy": 9.0,
      "barrier": 61.1,
      "error": 0.6
    }
  ]
}

---

{
  "reactant": "CC(=O)[C@]1(C)N=C(C)N[C@H]1C",
  "reactions_kcal_mol": [
    {
      "product": "CC1=NC(C)C(C)=N1.CC=O",
      "reaction_energy": 21.8,
      "barrier": 69.1,
      "error": 0.8,
      "type": "loss of acetaldehyde"
    },
    {
      "product": "C=C1N[C@@H](C)[C@](C)(C(C)=O)N1",
      "reaction_energy": 13.7,
      "barrier": 71.5,
      "error": 0.8,
      "type": "[1,3] hydrogen shift"
    },
    {
      "product": "C.CC(=O)C1=NC(C)=NC1C",
      "reaction_energy": 15.5,
      "barrier": 80.4,
      "error": 0.8,
      "type": "loss of methane"
    },
    {
      "product": "C=C1N=C(C)NC1C.CC=O",
      "reaction_energy": 27.9,
      "barrier": 81.0,
      "error": 0.8,
      "type": "loss of acetaldehyde"
    }
  ]
}

---

{
  "reactant": "C1C[C@H]2C[C@H]2O1.C=C/C(C)=C/S",
  "reactions_kcal_mol": [
    {
      "product": "C/C(=C/C[C@@]12C[C@@H]1CCO2)CS",
      "reaction_energy": -23.3,
      "barrier": 56.4,
      "error": 0.9,
      "type": "addition"
    }
  ]
}

---

{
  "reactant": "C=CC(C)(O)C(=O)Cl",
  "reactions_kcal_mol": [
    {
      "product": "C=CC(C)=O.Cl.[C-]#[O+]",
      "reaction_energy": 13.3,
      "barrier": 32.4,
      "error": 0.6
    },
    {
      "product": "C=C[C@]1(C)O[C@@]1(O)Cl",
      "reaction_energy": 23.3,
      "barrier": 59.4,
      "error": 0.6
    },
    {
      "product": "C=CC(=O)C(C)=O.Cl",
      "reaction_energy": 11.9,
      "barrier": 66.3,
      "error": 0.6,
      "type": "loss of hydrogen chloride"
    },
    {
      "product": "C=CC(=C)C(=O)Cl.O",
      "reaction_energy": 13.0,
      "barrier": 73.8,
      "error": 0.6,
      "type": "loss of water"
    },
    {
      "product": "C[C@]1(O)C(=O)C[C@H]1Cl",
      "reaction_energy": 6.3,
      "barrier": 76.8,
      "error": 0.7
    }
  ]
}

---

{
  "reactant": "CC=C=N[C@H](C)[C@@H](C)N",
  "reactions_kcal_mol": [
    {
      "product": "C=CC(C)N.CCC#N",
      "reaction_energy": -3.9,
      "barrier": 37.9,
      "error": 0.7
    },
    {
      "product": "C/C=C(\\C)N.CCC#N",
      "reaction_energy": -10.0,
      "barrier": 41.6,
      "error": 0.6
    },
    {
      "product": "CC=C1N[C@H](C)[C@@H](C)N1",
      "reaction_energy": -21.7,
      "barrier": 50.4,
      "error": 0.6
    },
    {
      "product": "C/C=C/N=C/C.C=CN",
      "reaction_energy": 12.9,
      "barrier": 57.7,
      "error": 0.6
    },
    {
      "product": "CCC1=N[C@@H]([C@@H](C)N)C1",
      "reaction_energy": -6.3,
      "barrier": 88.9,
      "error": 0.7
    }
  ]
}

---

{
  "reactant": "C/C=C/C(C)(CC)CC=N",
  "reactions_kcal_mol": [
    {
      "product": "C=CNC(C)/C=C(/C)CC",
      "reaction_energy": 6.5,
      "barrier": 48.5,
      "error": 0.8,
      "type": "[3,3] sigmatropic shift"
    },
    {
      "product": "C=CN.CC=C=C(C)CC",
      "reaction_energy": 33.9,
      "barrier": 70.9,
      "error": 0.7
    },
    {
      "product": "CC[C@]1(C)CC=N[C@@H](C)C1",
      "reaction_energy": -18.4,
      "barrier": 87.6,
      "error": 0.7
    },
    {
      "product": "C/C=C/C(C)(/C=C/N)CC",
      "reaction_energy": 1.9,
      "barrier": 90.9,
      "error": 0.7,
      "type": "[1,3] hydrogen shift"
    },
    {
      "product": "C=C(/C=C/C)CC.CC=N",
      "reaction_energy": 17.9,
      "barrier": 100.8,
      "error": 0.7
    },
    {
      "product": "C#N.C/C=C/C(C)(C)CC",
      "reaction_energy": 7.4,
      "barrier": 103.3,
      "error": 0.7,
      "type": "loss of hydrogen cyanide"
    }
  ]
}

---

{
  "reactant": "C[C@H]1OSC(=C=C(N)O)[C@@H]1C",
  "reactions_kcal_mol": [
    {
      "product": "C[C@@H](C#CC(N)=O)[C@@H](C)OS",
      "reaction_energy": -0.1,
      "barrier": 28.7,
      "error": 0.8
    },
    {
      "product": "C[C@H]1OSC(=C=C=O)[C@@H]1C.N",
      "reaction_energy": 7.7,
      "barrier": 40.5,
      "error": 0.8,
      "type": "loss of ammonia"
    },
    {
      "product": "C[C@H]1OS/C(=C\\C(=N)O)[C@@H]1C",
      "reaction_energy": -30.3,
      "barrier": 42.5,
      "error": 0.8,
      "type": "[1,3] hydrogen shift"
    },
    {
      "product": "C=CC(C)C(=C=C(N)O)SO",
      "reaction_energy": 14.8,
      "barrier": 68.5,
      "error": 0.8
    }
  ]
}

---

{
  "reactant": "CCOC(=O)C(F)(NC)OC",
  "reactions_kcal_mol": [
    {
      "product": "CCOC(=O)/C(=N\\C)OC.F",
      "reaction_energy": 9.2,
      "barrier": 38.4,
      "error": 0.8,
      "type": "loss of hydrogen fluoride"
    },
    {
      "product": "C=C.CNC(F)(OC)C(=O)O",
      "reaction_energy": 19.3,
      "barrier": 54.5,
      "error": 0.8,
      "type": "loss of ethylene"
    },
    {
      "product": "CCO[C@]1(O)N(C)[C@@]1(F)OC",
      "reaction_energy": 38.6,
      "barrier": 62.4,
      "error": 0.8
    },
    {
      "product": "CCOC(=O)/C(F)=N\\C.CO",
      "reaction_energy": 20.1,
      "barrier": 64.1,
      "error": 0.8,
      "type": "loss of methanol"
    },
    {
      "product": "C=O.CCO/C(O)=C(\\F)NC",
      "reaction_energy": 46.5,
      "barrier": 78.3,
      "error": 0.8,
      "type": "loss of formaldehyde"
    }
  ]
}

---

{
  "reactant": "CN(Cl)N[SiH2]C(=N)F",
  "reactions_kcal_mol": [
    {
      "product": "CN=N.N=C(F)[SiH2]Cl",
      "reaction_energy": -18.7,
      "barrier": 13.4,
      "error": 0.6
    },
    {
      "product": "C/N=N/[SiH2]C(=N)F.Cl",
      "reaction_energy": -0.2,
      "barrier": 20.1,
      "error": 0.6,
      "type": "loss of hydrogen chloride"
    },
    {
      "product": "CN(Cl)N[SiH2]F.[C-]#[NH+]",
      "reaction_energy": -16.0,
      "barrier": 21.2,
      "error": 0.6
    }
  ]
}